Computed reactions, easiest found (gas phase, no zero-point energy; reactants and products apart; from a machine-learned potential)

{
  "reactant": "C/N=C(\\C)C#CCO",
  "reactions_kcal_mol": [
    {
      "product": "CNC(C)=C=C=CO",
      "barrier": 54.0,
      "reaction_energy": 6.2,
      "error": 0.6,
      "type": "[1,5] hydrogen shift"
    },
    {
      "product": "C=C=C(O)/C(C)=N/C",
      "barrier": 72.5,
      "reaction_energy": -11.7,
      "error": 0.6,
      "type": "[1,3] shift of a group"
    },
    {
      "product": "C/N=C(C)/C=C1\\CO1",
      "barrier": 80.3,
      "reaction_energy": 2.9,
      "error": 0.6
    }
  ]
}


{
  "reactant": "CC/C=C1\\CC1(C)S",
  "reactions_kcal_mol": [
    {
      "product": "C=C(CCC)C(C)=S",
      "barrier": 51.5,
      "reaction_energy": -22.3,
      "error": 0.6
    }
  ]
}


{
  "reactant": "CC[C@@]1(Cl)O[C@H](N)S[C@@H]1C",
  "reactions_kcal_mol": [
    {
      "product": "CC[C@@](Cl)(OC=N)[C@@H](C)S",
      "barrier": 49.1,
      "reaction_energy": 15.2,
      "error": 0.7
    },
    {
      "product": "CC[C@](O)(Cl)[C@@H](C)SC=N",
      "barrier": 60.2,
      "reaction_energy": 10.7,
      "error": 0.7
    },
    {
      "product": "CC[C@@]1(Cl)O[C@@H]([S-])[NH2+][C@@H]1C",
      "barrier": 72.5,
      "reaction_energy": 26.6,
      "error": 0.7,
      "type": "[1,3] shift of a group"
    },
    {
      "product": "C/C=C(\\Cl)[C@@H](C)S[C@@H](N)O",
      "barrier": 75.8,
      "reaction_energy": 17.8,
      "error": 0.7
    }
  ]
}


{
  "reactant": "C=C(C)P(C)Cl.CO/C=N/S",
  "reactions_kcal_mol": [
    {
      "product": "COC(N=S)C(C)(C)P(C)Cl",
      "barrier": 29.8,
      "reaction_energy": -0.1,
      "error": 2.1,
      "type": "addition"
    },
    {
      "product": "CO[C@@H](C[C@H](C)P(C)Cl)N=S",
      "barrier": 29.9,
      "reaction_energy": 0.2,
      "error": 2.1,
      "type": "addition"
    },
    {
      "product": "CO/C=N/SC(C)(C)P(C)Cl",
      "barrier": 38.8,
      "reaction_energy": -24.9,
      "error": 2.1,
      "type": "addition"
    },
    {
      "product": "CO/C=N/SCC(C)P(C)Cl",
      "barrier": 39.7,
      "reaction_energy": -23.4,
      "error": 0.8,
      "type": "addition"
    }
  ]
}


{
  "reactant": "CC1=CCON=C1C",
  "reactions_kcal_mol": [
    {
      "product": "C=C/C(C)=C(/C)N=O",
      "barrier": 34.8,
      "reaction_energy": 20.6,
      "error": 0.6,
      "type": "ring opening"
    },
    {
      "product": "CC1=C(C)NOC=C1",
      "barrier": 49.9,
      "reaction_energy": 10.6,
      "error": 0.6,
      "type": "[1,5] hydrogen shift"
    },
    {
      "product": "CC1=C(C)N2OC2C1",
      "barrier": 65.0,
      "reaction_energy": 11.1,
      "error": 0.6
    },
    {
      "product": "C=C1NOCC=C1C",
      "barrier": 67.0,
      "reaction_energy": 10.4,
      "error": 0.6,
      "type": "[1,3] hydrogen shift"
    }
  ]
}


{
  "reactant": "CC(F)ON=C=C=C(O)F",
  "reactions_kcal_mol": [
    {
      "product": "CC(=O)F.N#C/C=C(\\O)F",
      "barrier": 23.1,
      "reaction_energy": -79.5,
      "error": 0.7
    },
    {
      "product": "CC(F)ON=C=CC(=O)F",
      "barrier": 37.8,
      "reaction_energy": -33.8,
      "error": 0.7,
      "type": "[1,3] hydrogen shift"
    },
    {
      "product": "CC(F)ON=C=C=C=O.F",
      "barrier": 49.1,
      "reaction_energy": -1.2,
      "error": 0.7,
      "type": "loss of hydrogen fluoride"
    }
  ]
}